Loss of water, calculated (gas phase, electronic energies; products apart; closed-shell steps only)

(barrier, reaction energy; kcal/mol)
CNN(CO)C(=O)O | CNN1COC1=O.O | 69.8 ± 0.6 | 27.2 ± 0.6
C=C(C)[SiH2]O | CC1=C[SiH2]1.O | 81.6 ± 0.3 | 64.2 ± 0.3
CC(O)C[SiH2]N | C/C=C\[SiH2]N.O | 64.5 ± 0.4 | 14.7 ± 0.4
NC(O)C1(NCl)CC1 | N=CC1(NCl)CC1.O | 54.6 ± 0.6 | 11.9 ± 0.6
CC(O)C[SiH2]N | C=CC[SiH2]N.O | 69.5 ± 0.5 | 14.3 ± 0.4
NC1(O)[SiH2]CC=C1C=S | NC1=[SiH]CC=C1C=S.O | 59.6 ± 0.7 | 25.1 ± 0.7
NC=C=NC(O)NO | NC=C=N/C=N/O.O | 60.8 ± 0.6 | 6.5 ± 0.6
COC(=S)C(C)(O)S | COC(=S)C(C)=S.O | 36.1 ± 0.6 | 14.6 ± 0.6
NC(O)CCS | N/C=C\CS.O | 58.7 ± 0.4 | 13.3 ± 0.4
CSC1CCSC=C1O | CSC1=C=CSCC1.O | 80.3 ± 0.6 | 48.1 ± 0.6
CCO[C@@](C)(O)[C@](C)(F)S | C=C(OCC)C(C)(F)S.O | 67.9 ± 0.7 | 19.8 ± 0.7
CC(C)=C=NC(C)O | C=CN=C=C(C)C.O | 73.9 ± 0.6 | 17.2 ± 0.6
CC(O)(Br)COCCl | C=C(Br)COCCl.O | 79.7 ± 0.6 | 21.2 ± 0.6
C=C(C)[Si@@](N)(SC)[C@@H](Cl)CO | C=C(C)[Si](N)(SC)C(=C)Cl.O | 66.3 ± 0.8 | 11.9 ± 0.8
CC[C@@H]1O[C@@H](F)C[C@H]1O | CC[C@H]1C=C[C@H](F)O1.O | 72.4 ± 0.6 | 14.9 ± 0.6